Computed reactions and their energies (gas phase, electronic energies; products apart; closed-shell steps only)

Reactant: C=N[C@]1(OCC)NO[C@H]1C
Product: C/N=C1\NOC1C.CC=O
Reaction energy: 0.21 ± 0.03 eV

Reactant: C=N[C@]1(OCC)NO[C@H]1C
Product: C=NC1=NOC1C.CCO
Reaction energy: 0.50 ± 0.03 eV

Reactant: C=N[C@]1(OCC)NO[C@H]1C
Product: C=CC(N=C)(NO)OCC
Reaction energy: -0.04 ± 0.03 eV

Reactant: C=N[C@]1(OCC)NO[C@H]1C
Product: C=C.C=N[C@]1(O)NO[C@H]1C
Reaction energy: 0.67 ± 0.03 eV


Reactant: C[C@H]1C=NCC[C@@H]1C
Product: C=CC.C=N/C=C/C
Reaction energy: 1.92 ± 0.03 eV

Reactant: C[C@H]1C=NCC[C@@H]1C
Product: C.CC1C=CN=CC1
Reaction energy: 0.81 ± 0.02 eV

Reactant: C[C@H]1C=NCC[C@@H]1C
Product: C=CC(C)CCN=C
Reaction energy: 1.07 ± 0.02 eV

Reactant: C[C@H]1C=NCC[C@@H]1C
Product: C=N/C=C(/C)C(C)C
Reaction energy: 0.77 ± 0.02 eV


Reactant: C/C(=C/C(C)(O)O)N=O
Product: CC(=O)/C=C(/C)N=O.O
Reaction energy: 0.36 ± 0.09 eV

Reactant: C/C(=C/C(C)(O)O)N=O
Product: C/C(=N/O)C1CC1(O)O
Reaction energy: -0.05 ± 0.03 eV

Reactant: C/C(=C/C(C)(O)O)N=O
Product: C=C(O)/C=C(/C)N=O.O
Reaction energy: 0.45 ± 0.03 eV

Reactant: C/C(=C/C(C)(O)O)N=O
Product: CC(O)=C=C(C)N=O.O
Reaction energy: 1.32 ± 0.03 eV

Reactant: C/C(=C/C(C)(O)O)N=O
Product: C=C(C)N=O.CC(=O)O
Reaction energy: -0.14 ± 0.03 eV


Reactant: COC(=C=CN)C(C)C
Product: CO/C(=C\C=N)C(C)C
Reaction energy: -0.64 ± 0.03 eV

Reactant: COC(=C=CN)C(C)C
Product: CC(C)C#CC=N.CO
Reaction energy: 0.76 ± 0.03 eV

Reactant: COC(=C=CN)C(C)C
Product: C=O.CC(C)C#CCN
Reaction energy: 0.75 ± 0.03 eV

Reactant: COC(=C=CN)C(C)C
Product: CC(C)=C=C=CN.CO
Reaction energy: 1.07 ± 0.03 eV

Reactant: COC(=C=CN)C(C)C
Product: COC1=C[C@H](N)C[C@@H]1C
Reaction energy: -1.18 ± 0.03 eV


Reactant: C/C=C(N)/C(O)=N\C
Product: C/C=C(\N)C(=O)NC
Reaction energy: -0.73 ± 0.02 eV


Reactant: [NH+]#CCN
Product: N=CC=[NH2+]
Reaction energy: -0.58 ± 0.01 eV

Reactant: [NH+]#CCN
Product: N#CC[NH3+]
Reaction energy: -0.52 ± 0.01 eV